Calculated reaction energies (gas phase, electronic energies; reactants and products apart; closed-shell steps only)

Reactions of C#C/C=C\C#N.Cl

| product | reaction energy (kcal/mol) |
|---|---|
| C=C=CC(Cl)C#N | -10.3 ± 0.5 |
| C=C(Cl)/C=C\C#N | -29.7 ± 0.5 |
| C#CC(Cl)C=C=N | 13.8 ± 0.5 |
| N#CCC=C=CCl | -12.9 ± 0.5 |
| C#CCC(Cl)C#N | -9.9 ± 0.5 |
| C#C/C=C\C=N/Cl | 19.9 ± 0.5 |

Reactions of C=[N+](C)[O-].N#C/C=C/Cc1ccccc1

| product | reaction energy (kcal/mol) |
|---|---|
| CN1C[C@H](C#N)[C@@H](Cc2ccccc2)O1 | -30.6 ± 1.1 |

Reactions of CNO[C@H](C(=O)SC)[C@@H](C)Cl

| product | reaction energy (kcal/mol) |
|---|---|
| CN.CSC(=O)C(=O)C(C)Cl | -23.8 ± 0.8 |
| C=N.CSC(=O)[C@@H](O)[C@@H](C)Cl | -19.4 ± 0.8 |
| C=CC(ONC)C(=O)SC.Cl | 21.6 ± 0.8 |
| CNO/C(=C(/O)SC)C(C)Cl | 19.7 ± 0.8 |